Calculated relative energies of isomers, kcal/mol (gas phase, no zero-point energy; best shapes found; ±0.3 kcal/mol)

CCC1=C(C)CC1=O  0.0
C=C(C)C(=C=O)CC  2.7
C=C1CC(O)=C1CC  16.2
C=C=C(CC)C(=C)O  21.2
CCC1=C(O)C=C1C  49.8

C[C@H]1CN[C@](F)(CN)C1  0.0
CC(C)C/N=C(\F)CN  10.5
C[C@H]1C[NH2+][C@](F)([CH-]N)C1  70.5